Lowest calculated barriers found (gas phase, electronic energies; relative to the pair in contact; ±0.9 kcal/mol)

reactant: C=[N+]([O-])[O-].CCC1=CC(=O)OC1=O
product: CCC1=C([O-])OC(=O)C1C[N+](=O)[O-]
barrier: 6 kcal/mol
reaction energy: -14 kcal/mol